Lowest calculated barriers found (electronic energies, gas phase; relative to separate molecules; machine-learned potential, ±0.04 eV)

reaction, reaction energy, barrier (eV)
C=C(C)PCC.O=C1[C@@H](Cl)[C@H]1F>>CC/P=C(\C)CO[C@H]1[C@H](F)[C@@H]1Cl,-1.07,0.72
C=C(C)PCC.O=C1[C@@H](Cl)[C@H]1F>>CCPC(C)(C)OC1=C(Cl)C1F,-0.55,1.48
C=C(C)PCC.O=C1[C@@H](Cl)[C@H]1F>>CCPC(C)(C)OC1=C(F)C1Cl,-0.26,1.71